Addition, calculated (electronic energies, gas phase; relative to separate molecules; closed-shell steps only; machine-learned potential)

(barrier, reaction energy; eV)
CC/C=C/C(=O)OC.[SiH4]>>CCC/C=C(\OC)O[SiH3]  2.63 ± 0.03  -0.92 ± 0.03
COC(=O)/C=C\C#N.[SiH4]>>COC(=O)CC=C=N[SiH3]  2.10 ± 0.03  -0.94 ± 0.03
BC.COC(=O)/C=C/OC(F)(F)F>>CBC(CC(=O)OC)OC(F)(F)F  0.20 ± 0.04  -1.38 ± 0.04
CC#C/C=C/C(=O)OC.CP(C)C>>CC#CC(/C=C(\O)OC)CP(C)C  2.61 ± 0.04  0.39 ± 0.04
C#C/C=C\C(=O)OC.Cl>>C#CC(Cl)CC(=O)OC  1.86 ± 0.03  -0.63 ± 0.03
COC(=O)/C=C/C1CCC1.P>>COC(=O)C(P)CC1CCC1  1.99 ± 0.09  -0.97 ± 0.03
COC(=O)/C=C/Oc1ccccc1.Cl>>COC(=O)CC(Cl)Oc1ccccc1  1.20 ± 0.04  -0.73 ± 0.04
COC(=O)/C=C/C(=O)OC.O>>COC(=O)CC(O)C(=O)OC  2.38 ± 0.02  -0.60 ± 0.02
CN1N=C(N)S1.N=NC1=NS1>>CN1[N-][C@](N)([C@]2(N=N)N=[S+]2)S1  0.98 ± 0.04  0.60 ± 0.09
COC(=O)/C=C\C#N.Oc1ccccc1>>COC(=O)[C@H](CC#N)[C@H]1C=CC=CC1=O  1.51 ± 0.05  -0.26 ± 0.05
BO.COC(=O)/C=C/Cl>>BOC(Cl)/C=C(\O)OC  1.47 ± 0.03  0.39 ± 0.03
COC(=O)/C=C/CF.[SiH4]>>COC(=O)C([SiH3])CCF  2.18 ± 0.03  -1.29 ± 0.03
C=CSCBr.NC(F)=C=C=O>>CC(NC(F)=C=C=O)SCBr  1.85 ± 0.03  -0.98 ± 0.03
COC(=O)/C=C\S.CS>>COC(=O)CC(S)SC  2.09 ± 0.03  -0.79 ± 0.03
COC(=O)/C=C/CF.[SiH4]>>CO/C(=C\CCF)O[SiH3]  2.65 ± 0.03  -1.04 ± 0.03